Loss of methylamine, calculated barrier and reaction energy (electronic energies, gas phase; reactants and products apart; closed-shell steps only; machine-learned potential, ±3 kJ/mol)

barrier, reaction energy in kJ/mol
CNC(O)[SiH3].NNCCC=S>>CN.NNCCC=S.O=C[SiH3]  98  72
CCP(C)C(O)NC>>CCP(C)C=O.CN  161  59
NCC(S)C(=O)O>>CN.O=C(O)C=S  283  127
CN[C@H]1CCS[C@@H](O)N1C>>CN.CN1C=CCSC1O  292  78
C[C@]1(F)CN=C[C@@]1(Br)CN>>CC1(F)C=NC=C1Br.CN  304  139
CC(C)C(C)(O)CN>>CC(=O)C(C)C.CN  372  56